Calculated reactions (electronic energies, gas phase; closed-shell steps only; ±0.7 kcal/mol)

**COP(OC)OCP(C)C**
- C=O.COPOCP(C)C: barrier 72.3 kcal/mol
**COP(OC)OCN**
- C=N.COP(O)OC: barrier 40.8 kcal/mol
- COPOC.NC=O: barrier 71.3 kcal/mol
- C=O.COPOCN: barrier 82.9 kcal/mol
**CCCOP(OC)OC**
- C=CC.COP(O)OC: barrier 67.1 kcal/mol
- C=O.CCCOPOC: barrier 70.8 kcal/mol
- CO.COP1CCCO1: barrier 82.3 kcal/mol
- CCCCOP(O)OC: barrier 96.6 kcal/mol
**COP(OC)OCNC(C)=O**
- COP(OC)OC/N=C(\C)O: barrier 47.6 kcal/mol
- COP(OC)OCOC(C)=N: barrier 74.9 kcal/mol
- C=O.COPOCNC(C)=O: barrier 75.7 kcal/mol
- C=C=O.COP(OC)OCN: barrier 76.7 kcal/mol
- CC(=O)NC=O.COPOC: barrier 79.2 kcal/mol
- CC=O.COP(OC)OC=N: barrier 85.1 kcal/mol
- C.COP(OC)OCN=C=O: barrier 88.0 kcal/mol